Hydrogen shift, calculated reaction energy and barrier (electronic energies, gas phase; closed-shell steps only; from a machine-learned potential)

reaction energy, barrier in eV
C[C@H]1[BH2-]OC(=[NH2+])[C@@]1(C)N=S → C[C@H]1BO[C@@H](N)[C@@]1(C)N=S: -0.73 ± 0.09, 1.58 ± 0.09
ClCOC1=CCCPO1 → ClCOC1=[O+][P-]CCC1: 1.31 ± 0.03, 1.73 ± 0.03
N#C[C@H]1[C@H]2NN12 → N#C[C-]1C2[NH2+]N12: 2.13 ± 0.02, 2.50 ± 0.02
CC1=C[C@H](N)N(C)O[C@@H]1C → CC1=CC(N)[NH+](C)O[C-]1C: 2.42 ± 0.03, 2.70 ± 0.03
C[C@H]1N[C@@H](O)[C@@H]1SP → C[C@H]1[NH2+][C@@H](O)[C-]1SP: 2.11 ± 0.03, 3.02 ± 0.02
C=C1N[C@H](O)[C@H](C)N1N → C=C1[N-]C(O)C(C)[NH+]1N: 1.41 ± 0.03, 3.07 ± 0.03
CSC1(C)CC=CN1 → CSC1(C)C=C[CH-][NH2+]1: 2.13 ± 0.02, 3.11 ± 0.02
CCC12CN1OCC(=O)O2 → CCC12C[NH+]1OC=C([O-])O2: 2.27 ± 0.03, 3.16 ± 0.03
NC1=NCCNC1N → NC1=N[CH-]C[NH2+]C1N: 2.59 ± 0.03, 3.24 ± 0.02
CCC1(C)CO[SiH2]CO1 → CCC1(C)CO[SiH-]C[OH+]1: 3.01 ± 0.03, 3.28 ± 0.03
C[C@]1(F)NCC[C@@H](N)N1 → C[C@@]1(F)N[C@H](N)[CH-]C[NH2+]1: 3.22 ± 0.03, 3.33 ± 0.03
C=C(C)C1NCCO1 → C=C(C)C1[NH2+]C[CH-]O1: 3.24 ± 0.02, 3.62 ± 0.02